Lowest calculated barriers found (gas phase, electronic energies; reactants and products apart; from a machine-learned potential)

From CN[C@@H](N)S[C@@H](N)O
  CNC([NH3+])[S-].NC=O   activation energy 0.80 ± 0.02 eV; ΔE = 0.90 ± 0.02 eV
  CNC(N)SC=N.O   activation energy 2.54 ± 0.02 eV; ΔE = 0.58 ± 0.02 eV
  C/N=C/N.NC(O)S   activation energy 2.62 ± 0.02 eV; ΔE = 0.53 ± 0.02 eV
From CN1ON=C1Cl.O=CS
  CN1ONC1(Cl)OC=S   activation energy 0.96 ± 0.03 eV; ΔE = 0.09 ± 0.03 eV
  CN1ON=C1Cl.S.[C-]#[O+]   activation energy 1.91 ± 0.03 eV; ΔE = 0.08 ± 0.03 eV
From CCCC1C=N1.O=NCC(=O)Cl
  CCCC1=N[C@@H]1O[C@@H](Cl)CN=O   activation energy 1.61 ± 0.04 eV; ΔE = -0.58 ± 0.04 eV
  CCCC1=N[C@@H]1O[C@H](Cl)CN=O   activation energy 1.65 ± 0.04 eV; ΔE = -0.49 ± 0.04 eV
From CC1(C)CPC=CC1N
  CC1(C)CP=C[CH-]C1[NH3+]   activation energy 1.58 ± 0.03 eV; ΔE = 1.56 ± 0.03 eV
  C=C(C)C.N/C=C/C=P   activation energy 2.19 ± 0.03 eV; ΔE = 1.50 ± 0.03 eV
  CC1(C)CPC[C@@H]2N[C@@H]21   activation energy 3.27 ± 0.03 eV; ΔE = 0.43 ± 0.03 eV
  CC1(C)CP=CCC1N   activation energy 3.52 ± 0.09 eV; ΔE = -0.08 ± 0.03 eV
  CC(C)CP/C=C\C=N   activation energy 4.39 ± 0.03 eV; ΔE = 0.67 ± 0.03 eV